Partners for OCCO: lowest calculated barriers found (gas phase, electronic energies; reactants and products apart; closed-shell steps only)

- formonitrile oxide → OCCO/C=N\O (barrier 98 ± 2 kJ/mol, reaction energy -113 ± 2 kJ/mol)
- vinyl alcohol → CC(O)OCCO (barrier 171 ± 1 kJ/mol, reaction energy -91 ± 1 kJ/mol)
- isoprene → CC(C)=CCC(O)CO (barrier 208 ± 8 kJ/mol, reaction energy -109 ± 2 kJ/mol)
- dimethylamine → CN(C)CCO.O (barrier 279 ± 2 kJ/mol, reaction energy -41 ± 2 kJ/mol)
- hydrazine → NNCCO.O (barrier 327 ± 2 kJ/mol, reaction energy -39 ± 2 kJ/mol)
- hydroxylamine → O.OCCNO (barrier 349 ± 2 kJ/mol, reaction energy -35 ± 2 kJ/mol)